Isomers by computed energy, kJ/mol (electronic energies, gas phase; best shapes found; machine-learned potential)

CNC1CC(C)=NCN1  0
C=NC(=C)CC(N)NC  90 ± 3
CNC1C=C(C)[N-]C[NH2+]1  166 ± 3

C#CC/C(C)=C(\C)C(S)Br  0
C=C1CC1(C)/C(C)=C(/S)Br  6 ± 3
C[C@]12C[C@@]1(C)[C@]2(C)C(=S)Br  18 ± 3

C=C/C=C\[C@@H]1C[C@H]1C  0
C[C@@H]1[C@H]2[C@@H]3CCC[C@@]213  28 ± 1
C=CC[C@@H]1[C@H]2[C@H](C)[C@@H]12  85 ± 1

C=C/C=C\C#N  0
N#CC1=CCC1  45 ± 2
N#CC1[C@@H]2C[C@@H]12  121 ± 2